[1,5] shift of a group: 6 computed examples (gas phase, electronic energies; closed-shell steps only; machine-learned potential)

reaction energy in kJ/mol
- c1ncc(C2CC2)s1 → C1=NC2CCC=C1S2: 161 ± 2
- C=C(O)/C(=C(/C)NC)C(O)S → CC/C(O)=C(\C(C)=N)C(O)S: -46 ± 3
- CC1C(=C=O)C=C1O → CC(=O)C1=CC(O)=C1: 94 ± 1
- C=CC=C=C1CC1 → C1#CCCCC=C1: -46 ± 1
- C=CC(=C=C(C)N)CN → CC/C=C(\C#CN)CN: 21 ± 3
- C=C/C(=N/CC)C(=S)N[SiH3] → C=C/C(N=C)=C(\N[SiH3])SC: 83 ± 3